Computed reactant, transition state and product (gas phase, electronic energies; ±2 kJ/mol)

CC1C(=S)/C1=C\S → CC1C(S)=C1C=S ([1,5] hydrogen shift)

Start (Å)
C -0.74 1.70 0.52
C -0.74 0.20 0.64
C 0.53 -0.54 0.98
S 1.67 -0.89 2.06
C 0.04 -0.66 -0.32
C 0.26 -1.14 -1.55
S 1.62 -2.14 -1.94
H -1.55 2.03 -0.13
H 0.20 2.05 0.09
H -0.87 2.16 1.50
H -1.65 -0.24 1.04
H -0.40 -0.93 -2.38
H 2.15 -2.13 -0.71

Saddle point (Å), 54 kJ/mol above the start
C -0.76 1.64 0.49
C -0.85 0.14 0.63
C 0.37 -0.70 0.84
S 1.86 -1.06 1.47
C -0.22 -0.80 -0.36
C 0.32 -1.12 -1.59
S 1.78 -1.97 -1.64
H -1.57 2.02 -0.12
H 0.19 1.92 0.03
H -0.82 2.12 1.47
H -1.76 -0.22 1.11
H -0.13 -0.80 -2.53
H 2.10 -1.68 0.01

Product (Å), 18 kJ/mol from the start
C -0.71 1.68 0.47
C -0.73 0.17 0.53
C 0.53 -0.61 0.73
S 1.76 -1.02 1.83
C 0.01 -0.67 -0.48
C 0.16 -1.19 -1.78
S 1.41 -2.15 -2.23
H -1.53 2.05 -0.15
H 0.23 2.03 0.03
H -0.81 2.12 1.46
H -1.64 -0.25 0.97
H -0.60 -0.92 -2.51
H 2.47 -1.75 0.96

Changing bonds at start, saddle and product (Å; atoms numbered as listed): S7–H13 1.34, 1.71, 3.38; S4–H13 3.08, 1.60, 1.34